Computed barriers and reaction energies (electronic energies, gas phase; reactants and products apart; closed-shell steps only; from a machine-learned potential)

CC1(Cl)[P:1](C)[CH2:2]1.CC1C[CH:3]=[N:4]S1>>C[C@@H]1C[C@@H:3]2[CH2:2][C@](C)(Cl)[P:1](C)[N:4]2S1
broken P1-C2; formed P1-N4, C2-C3
reaction energy -150 ± 4 kJ/mol; barrier 231 ± 9 kJ/mol

CC(Br)[N:2]=C=[CH2:1].F[C:3]1=[N:4]CC1>>C[C@@H](Br)[N:2](C#[CH:1])[C@@:3]1(F)CC[NH:4]1
broken C1-H5; formed N2-C3, H5-N4
reaction energy -26 ± 3 kJ/mol; barrier 137 ± 3 kJ/mol

CC(Br)N=[C:2]=[CH2:1].FC1=[N:3]C[CH2:4]1>>CC(Br)/N=[CH:2]\[CH2:1][N:3]1C[CH:4]=C1F
broken C4-H5; formed C1-N3, C2-H5
reaction energy -35 ± 3 kJ/mol; barrier 223 ± 3 kJ/mol

CC1=C(C#CBr)[PH:1][CH2:2]1>>CC(C(C#CBr)=[PH:1])=[CH2:2]
broken P1-C2
reaction energy 15 ± 2 kJ/mol; barrier 115 ± 2 kJ/mol

CC1=C(C#[C:1]Br)P[CH2:2]1>>CC1=[CH:2]PC1=C=[CH:1]Br
broken C2-H3; formed C1-H3
reaction energy -16 ± 2 kJ/mol; barrier 328 ± 2 kJ/mol

C/C(C(O)=[O:1])=[BH-:2]\C#[O+]>>CC(=C(O)[OH:1])[B:2]=C=O
broken B2-H3; formed O1-H3
reaction energy 184 ± 9 kJ/mol; barrier 199 ± 3 kJ/mol

O=C(O)/C(=[BH-]/[C:2]#[O+])[CH3:1]>>O=C(O)C(B[CH:2]=O)=[CH2:1]
broken C1-H3; formed C2-H3
reaction energy 67 ± 2 kJ/mol; barrier 207 ± 2 kJ/mol

CP([NH:1]C)[SH:2]>>CP([NH2+:1]C)[S-:2]
broken S2-H3; formed N1-H3
reaction energy 43 ± 1 kJ/mol; barrier 114 ± 1 kJ/mol

C[NH:1][P:2](C)[SH:3]>>C/[N:1]=[P:2]/C.[SH2:3]
broken N1-H4, P2-S3; formed S3-H4
reaction energy 174 ± 1 kJ/mol; barrier 233 ± 1 kJ/mol

CN[P:1]([CH3:2])[SH:3]>>CN[P:1]=[CH2:2].[SH2:3]
broken P1-S3, C2-H4; formed S3-H4
reaction energy 152 ± 1 kJ/mol; barrier 255 ± 2 kJ/mol

C[NH:1][P:2](C)[SH:3]>>C/[N:1]=[P:2]\C.[SH2:3]
broken N1-H4, P2-S3; formed S3-H4
reaction energy 174 ± 2 kJ/mol; barrier 258 ± 2 kJ/mol

C[NH:1][P:2](S)[CH3:3]>>C[NH2:1].S[P:2]=[CH2:3]
broken N1-P2, C3-H4; formed N1-H4
reaction energy 149 ± 1 kJ/mol; barrier 258 ± 1 kJ/mol

C[P:3]([NH:2][CH3:1])[SH:4]>>C[P:3]([CH3:1])[NH:2][SH:4]
broken C1-N2, P3-S4; formed C1-P3, N2-S4
reaction energy 69 ± 1 kJ/mol; barrier 385 ± 2 kJ/mol

C[C:3]1([O:2][CH3:1])CCCC1=[O:4]>>C[C:3]1=C([OH:4])CCC1.[CH2:1]=[O:2]
broken C1-H5, O2-C3; formed O4-H5
reaction energy 88 ± 2 kJ/mol; barrier 240 ± 2 kJ/mol

COC1(C)CC[CH2:1]C1=[O:2]>>COC1(C)CC[CH:1]=C1[OH:2]
broken C1-H3; formed O2-H3
reaction energy 37 ± 2 kJ/mol; barrier 325 ± 2 kJ/mol

CO[C:1]1([CH3:2])CCC[C:3]1=O>>CO[C:1](CCC[CH:3]=O)=[CH2:2]
broken C1-C3, C2-H4; formed C3-H4
reaction energy 81 ± 2 kJ/mol; barrier 361 ± 2 kJ/mol

COC1(C)C[CH2:1][CH2:2][C:3]1=O>>COC(C)(C[CH:1]=[CH2:2])[CH:3]=O
broken C1-H4, C2-C3; formed C3-H4
reaction energy 99 ± 2 kJ/mol; barrier 363 ± 2 kJ/mol